Computed reactant, transition state and product (gas phase, no zero-point energy; ±0.03 eV)

CC(C)COC#C/C(N)=N\S → C=C(C)C.N/C(C=C=O)=N/S

23
reactant, positions in Å
C 0.915 -2.337 -0.618
C 0.322 -1.527 0.526
C 0.617 -2.168 1.877
C -1.177 -1.385 0.386
O -1.563 -0.734 -0.860
C -1.181 0.496 -0.945
C -0.835 1.649 -1.048
C -0.369 3.000 -1.077
N -0.786 3.769 -2.150
N 0.433 3.514 -0.213
S 0.998 2.470 1.004
H 0.517 -3.354 -0.617
H 0.693 -1.886 -1.584
H 1.997 -2.401 -0.515
H 0.755 -0.523 0.516
H 0.166 -3.160 1.943
H 0.233 -1.563 2.699
H 1.690 -2.284 2.018
H -1.600 -0.804 1.208
H -1.668 -2.355 0.332
H -0.623 4.754 -2.017
H -1.702 3.546 -2.499
H 1.766 3.398 1.580

23
transition state, 1.46 eV above the reactant
C 0.339 -2.137 -0.261
C 1.023 -0.971 0.439
C 0.883 -0.965 1.955
C 2.281 -0.583 -0.071
O 2.026 1.182 -1.172
C 0.843 1.413 -1.072
C -0.338 1.287 -0.652
C -1.743 1.548 -0.816
N -2.168 1.838 -2.107
N -2.635 1.475 0.108
S -2.077 1.057 1.657
H -0.726 -2.141 -0.034
H 0.455 -2.066 -1.341
H 0.762 -3.086 0.072
H 0.328 -0.011 0.090
H 1.292 -0.051 2.385
H 1.409 -1.818 2.386
H -0.166 -1.030 2.236
H 2.988 -0.061 0.556
H 2.664 -1.000 -0.990
H -1.478 2.286 -2.684
H -3.072 2.283 -2.129
H -3.280 1.151 2.229

23
product, -0.89 eV relative to the reactant
C 0.697 -2.175 0.016
C 1.564 -1.209 0.767
C 1.197 -0.988 2.203
C 2.596 -0.584 0.193
O 1.113 0.967 -2.523
C 0.364 1.084 -1.651
C -0.504 1.224 -0.662
C -1.902 1.540 -0.940
N -2.158 2.118 -2.181
N -2.896 1.276 -0.173
S -2.565 0.345 1.214
H -0.348 -1.859 0.054
H 0.999 -2.261 -1.026
H 0.745 -3.164 0.475
H -0.150 1.026 0.338
H 1.866 -0.277 2.684
H 1.235 -1.929 2.756
H 0.172 -0.618 2.287
H 3.215 0.104 0.752
H 2.852 -0.758 -0.843
H -1.559 2.897 -2.403
H -3.135 2.344 -2.290
H -3.782 0.498 1.740

Bond lengths, start to saddle to product (Å; atoms in order): C2–H15 1.09, 1.24, 2.85; C4–O5 1.46, 2.10, 3.46; C7–H15 3.11, 1.64, 1.08